Loss of methanol, calculated reaction energy and barrier (gas phase, electronic energies; products apart; closed-shell steps only)

reaction energy, barrier in kcal/mol
CCCC(C)(OC)PN | CC/C=C(\C)PN.CO | 14.0 ± 0.6 | 66.2 ± 0.6
CCSCNC(S)OC | CCSCNC=S.CO | 4.7 ± 0.7 | 35.2 ± 0.6
COC(C)(C)CC(C)(O)CO | CC(C)=CC(C)(O)CO.CO | 19.6 ± 0.5 | 74.4 ± 0.4
COCC1=CCO1 | C=C1C=CO1.CO | 15.5 ± 0.3 | 79.7 ± 0.3
CO[C@H](O)[C@@H](N)[C@H](C)O | CC(O)/C(N)=C/O.CO | 18.6 ± 0.6 | 68.7 ± 0.6
CCSCNC(S)OC | CCSC/N=C\S.CO | 14.9 ± 0.6 | 56.1 ± 0.6
COCC1=C(N)C1 | C=C1CC1=N.CO | 12.8 ± 0.5 | 47.5 ± 0.5
COC1(O)COC1=N | CO.N=C1OCC1=O | 14.6 ± 0.6 | 46.1 ± 0.6
CCCC(C)(OC)PN | CCC/C(C)=P/N.CO | 11.0 ± 0.6 | 55.4 ± 0.7
CNN[C@H](O)[C@@H](C)OC | C/C=C(\O)NNC.CO | 12.6 ± 0.6 | 77.8 ± 0.6